CCCCl with 6 partners: lowest calculated barriers found (gas phase, electronic energies; reactants and products apart; closed-shell steps only; machine-learned potential, ±0.5 kcal/mol)

| partner | products | barrier (kcal/mol) | reaction energy (kcal/mol) |
|---|---|---|---|
| methylborane | CBCCCCl.[H][H] | 26 | 3 |
| dimethylborane | CCC(Cl)B(C)C.[H][H] | 29 | 2 |
| cyclopentadiene | CC[C@H](Cl)[C@@H]1C=CCC1 | 53 | -21 |
| vinyl alcohol | C=CC.CC=O.Cl | 53 | 10 |
| 2-methoxybutadiene | CCCC/C=C(/CCl)OC | 53 | -16 |
| silane | CCC.[SiH3]Cl | 69 | -36 |